Calculated start, saddle point and product (gas phase, electronic energies; ±0.6 kcal/mol)

C=CC(CN)N=C=O → N#COC/C=C\CN ([3,3] sigmatropic shift)

Reactant (Å):
C -0.2 -2.2 1.2
C -0.8 -1.6 0.2
C -0.3 -0.3 -0.5
N -1.4 0.6 -0.6
C -1.5 1.8 -0.8
O -1.7 2.9 -1.0
C 0.9 0.4 0.3
N 1.2 1.6 -0.4
H 0.7 -1.8 1.7
H -0.6 -3.1 1.6
H -1.7 -2.0 -0.3
H 0.0 -0.5 -1.5
H 0.5 0.6 1.3
H 1.7 -0.3 0.3
H 1.8 1.4 -1.2
H 1.8 2.2 0.2

Transition state (Å), 47.5 kcal/mol above it:
C -1.1 -1.0 1.3
C -0.9 -1.2 -0.0
C 0.0 -0.4 -0.7
N -1.4 1.5 -0.8
C -1.8 1.3 0.3
O -2.1 0.8 1.4
C 1.2 0.3 -0.1
N 2.1 0.7 -1.2
H -0.3 -0.6 1.9
H -1.8 -1.5 1.9
H -1.7 -1.7 -0.6
H -0.0 -0.4 -1.8
H 0.9 1.2 0.4
H 1.6 -0.4 0.6
H 2.7 -0.0 -1.4
H 2.7 1.5 -0.8

Product (Å), at 26.1 kcal/mol:
C -1.0 -0.9 1.3
C -0.9 -1.0 -0.2
C -0.0 -0.4 -1.0
N -1.6 2.4 0.9
C -1.8 1.3 1.3
O -2.0 0.1 1.7
C 1.0 0.6 -0.6
N 2.3 0.2 -1.2
H -0.1 -0.6 1.7
H -1.3 -1.8 1.8
H -1.7 -1.7 -0.7
H -0.1 -0.6 -2.1
H 0.7 1.5 -1.0
H 1.1 0.7 0.5
H 2.7 -0.6 -0.8
H 3.0 0.9 -1.1

Changing bonds at start, saddle and product (Å; atoms numbered as listed): C3–N4 1.45, 2.38, 3.68; C1–O6 5.77, 2.03, 1.48


CCCC(C=N)C(=N)S → CCC[C@H]1C(=N)S[C@@H]1N

Reactant (Å):
C -0.1 -0.0 3.1
C -0.4 0.5 1.7
C 0.4 -0.2 0.6
C 0.2 0.3 -0.8
C -1.2 -0.1 -1.2
N -1.9 0.8 -1.8
C 1.2 -0.3 -1.8
N 1.9 -1.3 -1.5
S 1.2 0.4 -3.4
H -0.7 0.5 3.8
H 0.9 0.1 3.3
H -0.4 -1.1 3.1
H -1.5 0.4 1.4
H -0.2 1.6 1.6
H 1.5 -0.1 0.9
H 0.3 -1.3 0.7
H 0.3 1.3 -0.8
H -1.5 -1.1 -1.0
H -2.8 0.4 -2.1
H 2.5 -1.6 -2.3
H 0.1 1.2 -3.2

Transition state (Å), 22.3 kcal/mol above it:
C -0.1 -0.1 3.0
C -0.4 0.4 1.6
C 0.5 -0.3 0.6
C 0.3 0.2 -0.8
C -1.0 0.1 -1.3
N -1.7 1.0 -1.9
C 1.2 -0.5 -1.9
N 2.0 -1.4 -1.4
S 0.9 0.0 -3.5
H -0.7 0.4 3.8
H 0.9 0.0 3.3
H -0.4 -1.2 3.1
H -1.4 0.4 1.4
H -0.1 1.5 1.6
H 1.5 -0.3 0.9
H 0.2 -1.4 0.6
H 0.6 1.3 -0.9
H -1.5 -0.9 -1.2
H -2.6 0.8 -2.4
H 2.5 -1.8 -2.2
H -1.2 1.8 -2.2

Product (Å), at -5.7 kcal/mol:
C -0.5 -0.3 3.0
C -0.5 0.3 1.6
C 0.5 -0.4 0.6
C 0.5 0.2 -0.7
C -0.8 0.1 -1.6
N -1.5 1.3 -1.8
C 1.4 -0.5 -1.7
N 2.6 -0.8 -1.6
S 0.2 -0.6 -3.0
H -1.2 0.2 3.6
H 0.5 -0.3 3.4
H -0.8 -1.4 2.9
H -1.5 0.3 1.2
H -0.2 1.4 1.7
H 1.5 -0.4 1.0
H 0.2 -1.5 0.5
H 0.8 1.3 -0.7
H -1.5 -0.6 -1.2
H -2.3 1.2 -2.3
H 3.0 -1.3 -2.4
H -0.9 2.0 -2.2

Changing bonds at start, saddle and product (Å; atoms numbered as listed): S9–H21 1.34, 3.06, 3.00; C5–S9 3.27, 2.90, 1.89; N6–H21 2.54, 1.01, 1.01